Calculated reactions (gas phase, no zero-point energy; relative to separate molecules; machine-learned potential, ±0.8 kcal/mol)

reaction, barrier (kcal/mol)
C=C/C(S)=C/S.N/C=C(/N)CCl>>C=C/C(S)=C/S.N=C(CN)CCl,15.3
C=C/C(S)=C/S.N/C=C(/N)CCl>>N[C@H]1CC=C(S)[C@H](S)[C@@]1(N)CCl,18.9
C=C/C(S)=C/S.N/C=C(/N)CCl>>N[C@H]1[C@H](S)C(S)=CC[C@@]1(N)CCl,20.1